Isomers by computed energy, kcal/mol (electronic energies, gas phase; best shapes found; machine-learned potential)

| isomer | energy |
|---|---|
| NCC(=O)CCl | 0.0 |
| NC/C(O)=C\Cl | 7.3 ± 0.4 |
| N/C=C(/O)CCl | 8.2 ± 0.4 |
| NC1(CCl)CO1 | 16.8 ± 0.4 |
| NCC1(Cl)CO1 | 21.4 ± 0.4 |

| isomer | energy |
|---|---|
| C[C@@H]1OC[C@]2(Cl)CC[C@@H](F)N12 | 0.0 |
| F[C@@H]1CC[C@@]2(Cl)COCCN12 | 0.0 |
| C=CN1[C@H](F)CC[C@@]1(Cl)CO | 8.5 ± 0.8 |

| isomer | energy |
|---|---|
| NC(CC(=O)O)C(=O)NCC(F)(F)F | 0.0 |
| N[C@H]1CC(=O)O[C@]1(O)NCC(F)(F)F | 16.6 ± 1.0 |
| O=C(O)C[C@H]1N[C@]1(O)NCC(F)(F)F | 39.8 ± 1.0 |

| isomer | energy |
|---|---|
| CC(=O)CCNC(=O)C(N)CC(=O)O | 0.0 |
| C[C@]1(O)CCN=C([C@@H](N)CC(=O)O)O1 | 11.9 ± 1.0 |
| CC(=O)CCNC1=C(N)CC(O)(O)O1 | 35.8 ± 1.0 |

| isomer | energy |
|---|---|
| CSC(=C=CCl)/C=C/S | 0.0 |
| CSC1=C(CCl)C1C=S | 12.4 ± 0.7 |
| CS[C@]12/C(=C\Cl)[C@@H]1[C@@H]2S | 22.0 ± 0.7 |

| isomer | energy |
|---|---|
| NCNC(=O)C(N)CF | 0.0 |
| NC/N=C(\O)C(N)CF | 14.1 ± 0.6 |
| NCN/C(O)=C(\N)CF | 21.7 ± 0.6 |
| NC(CF)C1(O)NCN1 | 30.6 ± 0.6 |
| NCN[C@]1(O)N[C@@H]1CF | 40.6 ± 0.6 |
| NC(CF)/C([O-])=N/C[NH3+] | 43.1 ± 0.6 |